Lowest calculated barriers found (electronic energies, gas phase; products apart; closed-shell steps only; machine-learned potential)

product, barrier, reaction energy (kcal/mol)

# COC(C)(OC)C1CCC1
C=C(OC)C1CCC1.CO	60.9 ± 0.5	17.4 ± 0.4  (loss of methanol)
C=C.C=CC(C)(OC)OC	70.3 ± 2.0	20.9 ± 0.4  (retro-[2+2] cycloaddition)
C.COC(OC)=C1CCC1	101.7 ± 0.4	23.4 ± 0.4  (loss of methane)
C1CCC1.C=C(OC)OC	114.8 ± 0.4	24.6 ± 0.4

# COC(=O)CC(OC)(OC)C(C)C
C=O.COC(C[C]O)(OC)C(C)C	109.8 ± 0.5	88.7 ± 0.5  (loss of formaldehyde)

# COC(C[SiH3])(OC)C(C)(C)C
C=C(OC)C(C)(C)C.CO[SiH3]	26.9 ± 0.8	-7.6 ± 0.8
CO.CO/C(=C/[SiH3])C(C)(C)C	64.2 ± 0.8	15.4 ± 0.8  (loss of methanol)
COC(C)(OC[SiH3])C(C)(C)C	90.4 ± 0.8	2.1 ± 0.8
COC(C)(OC)C(C)(C)C[SiH3]	91.4 ± 0.8	-0.6 ± 0.8
CC(C)C.COC(=C[SiH3])OC	99.8 ± 0.8	14.8 ± 0.8
COC(OC)([SiH2]C)C(C)(C)C	125.2 ± 2.2	-1.2 ± 0.8

# COC(CC(F)(F)F)OC
CO.CO/C=C/C(F)(F)F	63.9 ± 0.7	20.3 ± 0.7  (loss of methanol)
CO.CO/C=C\C(F)(F)F	65.9 ± 0.7	25.1 ± 0.7  (loss of methanol)
COC(C=C(F)F)OC.F	75.8 ± 0.7	32.2 ± 0.7  (loss of hydrogen fluoride)
C=C(F)F.CO[C]OC.F	80.1 ± 0.8	74.2 ± 0.7
C.COC(=O)CC(F)(F)F	91.5 ± 2.1	-17.2 ± 0.7  (loss of methane)
C.C=O.O=CCC(F)(F)F	92.2 ± 0.7	18.0 ± 0.7
COC(OC)C(F)(F)CF	113.5 ± 0.8	15.8 ± 0.7